Calculated barriers (gas phase, no zero-point energy; closed-shell steps only; from a machine-learned potential)

N#C[C@@H](O)[C@H]1OCCS1
  O=CC1OCCS1.[C-]#[NH+]   activation energy 69.1 ± 0.6 kcal/mol

* * *

C1CNC1
  C=C.C=N   activation energy 56.7 ± 2.0 kcal/mol  (retro-[2+2] cycloaddition)
  [CH-]1C[NH2+]C1   activation energy 77.3 ± 0.3 kcal/mol  (hydrogen shift)
  C1=[NH+][CH-]C1.[H][H]   activation energy 79.4 ± 0.3 kcal/mol  (loss of hydrogen)
  C1=NCC1.[H][H]   activation energy 106.5 ± 0.3 kcal/mol  (loss of hydrogen)